Calculated relative energies of isomers, kJ/mol (gas phase, electronic energies; best shapes found; from a machine-learned potential)

| isomer | energy |
|---|---|
| C/C=N/C(/C=N/C)=C(/C)S | 0 |
| CC/N=C(/C=N/C)C(C)=S | 13 ± 3 |
| C=C(S)C(/C=N/C)/N=C/C | 30 ± 3 |
| CCNC(=C=NC)C(C)=S | 43 ± 3 |
| C=N/C=C(/[N-]CC)C(C)=[SH+] | 220 ± 9 |

| isomer | energy |
|---|---|
| C=NC1=C(CCC)C=CC1 | 0 |
| CCCC1=C2CC(C=N2)C1 | 254 ± 3 |
| CCCC1=CC2CN=C1C2 | 254 ± 3 |
| CCCC1=CC2C=[NH+][C-]1C2 | 331 ± 9 |
| CCCC1=CC2C=C1NC2 | 338 ± 9 |

| isomer | energy |
|---|---|
| CC1OC/C1=C\C#N | 0 |
| CCOCC#CC#N | 62 ± 2 |
| CC1OC=C1C=C=N | 104 ± 2 |
| C=CC(=C=C=N)CO | 111 ± 2 |
| C=COCC#CC=N | 138 ± 2 |
| CC1OCC1=C=C=N | 157 ± 2 |

| isomer | energy |
|---|---|
| C[C@@H]1/C(=C\F)S[C@](C)(S)N1C | 0 |
| CC(=S)N(C)C(C)/C(S)=C\F | 0 |
| C=C/C(=C\F)SC(C)(S)NC | 59 ± 3 |
| C=C(S)N(C)C(C)C(=S)CF | 59 ± 3 |
| CC1[C-](CF)[S+]2SC2(C)N1C | 79 ± 3 |

| isomer | energy |
|---|---|
| CC[C@@](C)(Cl)[C@@H](C)Cl | 0 |
| CC(CCl)C(C)(C)Cl | 1 ± 2 |
| CC(Cl)C(C)(C)CCl | 2 ± 2 |

| isomer | energy |
|---|---|
| CC(=O)C1=CC(N)C1 | 0 |
| CC#CCC(N)C=O | 39 ± 2 |
| COC(C)=C=CC=N | 88 ± 2 |
| C=C=C(C)OCC=N | 106 ± 2 |
| CC1=C=CC(N)CO1 | 141 ± 2 |

| isomer | energy |
|---|---|
| CN1C(=S)CCCC1O | 0 |
| CNC(=S)CCCC=O | 28 ± 3 |
| CNC(=S)CC/C=C\O | 63 ± 3 |
| CN1C(S)=CCCC1O | 73 ± 3 |
| C/N=C(\S)CCCC=O | 77 ± 3 |
| C/N=C(\S)CC/C=C\O | 96 ± 3 |
| CN1[C@@H]2CCC[C@@]1(S)O2 | 140 ± 3 |

| isomer | energy |
|---|---|
| C[C@@H]1C=CC(=S)[C@@](C)(Br)C1 | 0 |
| CC1=CC=C(S)C(C)(Br)C1 | 6 ± 3 |
| CC1(C)C=CC(=S)C1(C)Br | 17 ± 3 |
| C=C(C)/C=C\C(S)=C(/C)Br | 111 ± 3 |

| isomer | energy |
|---|---|
| BNC(C)C1CC1 | 0 |
| [BH3-]/[NH+]=C(\C)C(=C)C | 66 ± 2 |
| [BH3-]/[NH+]=C(\C)C1CC1 | 105 ± 2 |

| isomer | energy |
|---|---|
| C/C(S)=C1\C=N[C@@H](Br)[C@@]1(C)Cl | 0 |
| C[C@H](S)C1=CN=C(Br)[C@@]1(C)Cl | 10 ± 3 |
| C=C(S)C1=CN[C@@H](Br)[C@@]1(C)Cl | 12 ± 3 |